Computed barriers for different R in [R]CN=C=S with hydroxyborane (addition) (gas phase, no zero-point energy; relative to separate molecules; lowest routes found; from a machine-learned potential, ±3 kJ/mol)

R = 2-oxopropyl: BO.CC(=O)CCN=C=S → CC(=O)CCN(BO)C=S

barrier, kJ/mol
BO.FC(F)(F)OCN=C=S → OBN(C=S)COC(F)(F)F: 70
BO.CP(C)CN=C=S → CP(C)CN(BO)C=S: 71
BO.FCN=C=S → OBN(C=S)CF: 65
BO.CC(=O)CCN=C=S → CC(=O)CCN(BO)C=S: 55
BO.C[Si](C)(C)CN=C=S → C[Si](C)(C)CN(BO)C=S: 62
BO.S=C=NCC1CCC1 → OBN(C=S)CC1CCC1: 60
BO.S=C=NCBr → OBN(C=S)CBr: 59
BO.N#CCCN=C=S → N#CCCN(BO)C=S: 60
BO.CN=C=S → CN(BO)C=S: 57
BO.CCN=C=S → CCN(BO)C=S: 59
BO.CC(C)CN=C=S → CC(C)CN(BO)C=S: 64
BO.COCCN=C=S → COCCN(BO)C=S: 66
BO.NCCN=C=S → NCCN(BO)C=S: 61